[R]C1CS1 with hydroxide: computed barriers for 9 substituents R (electronic energies, gas phase; relative to the pair in contact; lowest routes found; machine-learned potential, ±0.5 kcal/mol)

R = methoxy: COC1CS1.[OH-] → COC([S-])CO

| R | barrier (kcal/mol) | reaction energy (kcal/mol) |
|---|---|---|
| allyl | 3 | -40 |
| H | 4 | -41 |
| acetoxy | 6 | -43 |
| 4-chlorophenyl | 6 | -37 |
| 4-(trifluoromethyl)phenyl | 6 | -37 |
| benzyl | 7 | -36 |
| dimethylamino | 8 | -36 |
| cyclopropyl | 8 | -38 |
| methoxy | 12 | -39 |